Loss of acetaldehyde, calculated barrier and reaction energy (gas phase, no zero-point energy; products apart, ions in contact; closed-shell steps only; from a machine-learned potential)

(barrier, reaction energy; kcal/mol)
O=CCC(O)F | CC=O.O=CF | 89.4 ± 0.5 | 8.6 ± 0.4
COC(=O)C(O)CC=O | CC=O.COC(=O)C=O | 98.5 ± 0.4 | 21.1 ± 0.4
CC(O)CC=O | C=CO.CC=O | 40.0 ± 0.2 | 24.7 ± 0.2
CC(=O)[NH2+]CC1CC1 | CC=O.[NH2+]=CC1CC1 | 42.6 ± 0.6 | -4.7 ± 0.6
C[Si](C)(C)C(O)CC=O | CC=O.C[Si](C)(C)C=O | 91.7 ± 0.6 | 19.7 ± 0.6
CC(O)C=C=NC(C)(N)N | C=C=NC(C)(N)N.CC=O | 62.1 ± 0.7 | 14.7 ± 0.7